Lowest calculated barriers found (gas phase, electronic energies; relative to separate molecules; products apart, ions in contact; closed-shell steps only; from a machine-learned potential)

C=CSC(=C)F.NNCC=S
* C=C(F)SC(C)N(N)CC=S, Ea = 44.1 ± 0.8 kcal/mol   reaction energy -26.1 ± 0.8 kcal/mol

C=C(O)C(=C)C(C)CC
* CC[C@H](C)[C@@]1(C)CC1=O, Ea = 52.7 ± 0.4 kcal/mol   reaction energy 12.0 ± 0.4 kcal/mol
* C=C(C(C)=O)C(C)CC, Ea = 56.0 ± 0.4 kcal/mol   reaction energy -12.1 ± 0.4 kcal/mol
* C=C(O)[C@]1(C)[C@@H](C)[C@H]1C, Ea = 74.1 ± 2.0 kcal/mol   reaction energy 6.7 ± 0.4 kcal/mol
* C=C(O)[C@]1(C)C[C@H]1CC, Ea = 76.6 ± 2.0 kcal/mol   reaction energy 6.6 ± 0.4 kcal/mol

C=NC(C)CBr
* Br.C=NC(=C)C, Ea = 58.6 ± 0.5 kcal/mol   reaction energy 18.3 ± 0.4 kcal/mol
* C=NC(Br)CC, Ea = 66.2 ± 0.5 kcal/mol   reaction energy -1.5 ± 0.4 kcal/mol
* C=NCC(C)Br, Ea = 69.2 ± 0.7 kcal/mol   reaction energy 0.3 ± 0.4 kcal/mol
* C=CCBr.C=N, Ea = 69.8 ± 0.4 kcal/mol   reaction energy 24.5 ± 0.4 kcal/mol
* CC1CN1CBr, Ea = 70.9 ± 0.5 kcal/mol   reaction energy 11.6 ± 0.4 kcal/mol

COCOC(N)CCl
* COCOCC(N)Cl, Ea = 51.4 ± 0.6 kcal/mol   reaction energy 0.4 ± 0.6 kcal/mol
* COCO.N=CCCl, Ea = 57.6 ± 0.6 kcal/mol   reaction energy 15.5 ± 0.6 kcal/mol
* C=C(N)OCOC.Cl, Ea = 64.7 ± 0.6 kcal/mol   reaction energy 13.2 ± 0.6 kcal/mol
* COCOC([NH3+])[CH-]Cl, Ea = 70.8 ± 0.6 kcal/mol   reaction energy 61.8 ± 0.6 kcal/mol
* C=O.COC(N)CCl, Ea = 81.4 ± 0.6 kcal/mol   reaction energy 15.4 ± 0.6 kcal/mol

COC(C)([O-])CCCl
* COC1(C)CCO1.[Cl-], Ea = 13.9 ± 0.6 kcal/mol   reaction energy -13.2 ± 0.6 kcal/mol
* C=C.COC(C)=O.[Cl-], Ea = 17.1 ± 0.6 kcal/mol   reaction energy -23.2 ± 0.6 kcal/mol
* COC(C)(O)C[CH-]Cl, Ea = 31.1 ± 0.6 kcal/mol   reaction energy 30.6 ± 0.6 kcal/mol
* C=CC(C)(O)OC.[Cl-], Ea = 42.0 ± 0.6 kcal/mol   reaction energy -26.5 ± 0.6 kcal/mol
* [CH2-]C(O)(CCCl)OC, Ea = 46.2 ± 0.6 kcal/mol   reaction energy 34.2 ± 0.6 kcal/mol

COC([O-])(CC#N)CC#N
* COC(=O)CC#N.[CH2-]C#N, Ea = 18.6 ± 0.7 kcal/mol   reaction energy 15.7 ± 0.7 kcal/mol
* COC(O)([CH-]C#N)CC#N, Ea = 35.9 ± 0.7 kcal/mol   reaction energy 13.9 ± 0.7 kcal/mol
* C=C(CC#N)OC.N#C[O-], Ea = 58.0 ± 0.7 kcal/mol   reaction energy 0.5 ± 0.7 kcal/mol

C=C(C)OOCO
* CC(C)=O.O=CO, Ea = 12.4 ± 0.4 kcal/mol   reaction energy -78.1 ± 0.3 kcal/mol
* CC(=O)COCO, Ea = 17.2 ± 2.0 kcal/mol   reaction energy -64.8 ± 0.3 kcal/mol
* C=O.CC(C)=[O+][O-], Ea = 43.2 ± 0.3 kcal/mol   reaction energy 36.6 ± 0.3 kcal/mol
* C=C(C)OO.C=O, Ea = 51.4 ± 0.3 kcal/mol   reaction energy 20.0 ± 0.3 kcal/mol

C=C(N)CONC
* C=C(C)N.CN=O, Ea = 42.1 ± 0.6 kcal/mol   reaction energy 15.2 ± 0.5 kcal/mol
* C=C(N)CO.C=N, Ea = 58.7 ± 0.5 kcal/mol   reaction energy -18.1 ± 0.5 kcal/mol
* C=N.CC1(N)CO1, Ea = 61.4 ± 0.6 kcal/mol   reaction energy -9.6 ± 0.5 kcal/mol